[R]C=CC=C with hydrogen chloride (addition): computed barriers against R (gas phase, no zero-point energy; relative to separate molecules; lowest routes found; ±0.6 kcal/mol)

R = acetamido: C=C/C=C/NC(C)=O.Cl → CC(=O)NC/C=C\CCl

barrier, reaction energy (kcal/mol)
H: 30, -15
dimethylphosphino: 31, -14
methoxymethyl: 31, -14
methoxycarbonyl: 32, -11
chloromethyl: 33, -14
acetamido: 36, -9